Computed reactions, easiest found (electronic energies, gas phase; products apart; from a machine-learned potential, ±2 kJ/mol)

Reactant: C[C@@]1(O)NCC[C@@H]1N
Product: CC1=NCCC1N.O
Barrier: 201 kJ/mol
Reaction energy: +38 kJ/mol

Reactant: C[C@@]1(O)NCC[C@@H]1N
Product: C.NC1CCNC1=O
Barrier: 327 kJ/mol
Reaction energy: -21 kJ/mol

* * *

Reactant: C=C1CCC(=N)ON1
Product: N=C1CCC(=O)NC1
Barrier: 124 kJ/mol
Reaction energy: -243 kJ/mol

Reactant: C=C1CCC(=N)ON1
Product: CC1=NOC(=N)CC1
Barrier: 231 kJ/mol
Reaction energy: -66 kJ/mol

Reactant: C=C1CCC(=N)ON1
Product: NC(=O)CCC1=NC1
Barrier: 250 kJ/mol
Reaction energy: -105 kJ/mol

Reactant: C=C1CCC(=N)ON1
Product: C=C(CCC#N)NO
Barrier: 260 kJ/mol
Reaction energy: -6 kJ/mol

* * *

Reactant: N#COC(=P)C(N)=O
Product: N=C=O.NC(=O)C#P
Barrier: 116 kJ/mol
Reaction energy: -79 kJ/mol

Reactant: N#COC(=P)C(N)=O
Product: N#COC(=[NH2+])C([O-])=P
Barrier: 146 kJ/mol
Reaction energy: +114 kJ/mol